N#Cc1ccc(Cl)cc1 with 4 partners: lowest calculated barriers found (gas phase, no zero-point energy; relative to separate molecules; ±0.9 kcal/mol)

| partner | products | barrier (kcal/mol) | reaction energy (kcal/mol) |
|---|---|---|---|
| methyl vinyl ether | CO[C@H]1C[C@@]2(C#N)C=C[C@]1(Cl)C=C2 | 40.4 | 6.1 |
| borane | BC1C=C(C#N)CC=C1Cl | 38.1 | -1.2 |
| vinyl alcohol | N=C(CC=O)c1ccc(Cl)cc1 | 24.2 | -15.3 |
| cyclopentadiene | Clc1ccc(C2=N[C@H]3C=C[C@@H]2C3)cc1 | 27.6 | -5.6 |